Calculated relative energies of isomers, kcal/mol (gas phase, no zero-point energy; best shapes found; machine-learned potential)

C=C1OC(Cl)=NCCC1=O < C=NC1(Cl)OC(=C)C(=C)O1 < C=NC1(Cl)OC2=C(CC2)O1
0.0, 13.1 ± 0.7, 51.7 ± 0.7

---

C=C1C=CC(C)COC1 < C[C@H]1CO[C@@H]2[C@]13C[C@@]23C < C[C@H]1COC[C@]2(C)C=C12
0.0, 27.1 ± 0.4, 36.5 ± 0.4

---

OC1=C(Cl)CC(O)C1 < C/C(Cl)=C(/O)CC=O < C=C(O)C(Cl)CC=O < C=C(Cl)C(O)CC=O
0.0, 6.9 ± 0.6, 10.8 ± 0.6, 11.9 ± 0.6

---

CN1SCOC1=O < COC1=NSCO1 < C=[S+]/N=C(\[O-])OC < C1OC2(CO2)NS1 < COC1N=[S+][CH-]O1 < COC1(N=S)CO1
0.0, 15.6 ± 0.5, 24.1 ± 0.5, 37.5 ± 0.5, 45.5 ± 0.5, 67.3 ± 2.1